Calculated reactions, lowest barriers found (gas phase, electronic energies; products apart; from a machine-learned potential)

CC(S)=C=NC#CC(C)C

| product | barrier (kcal/mol) | reaction energy (kcal/mol) |
|---|---|---|
| CC(=S)/C=N/C#CC(C)C | 46 ± 2 | -18 ± 1 |

C=C(C)C(O)SNC

| product | barrier (kcal/mol) | reaction energy (kcal/mol) |
|---|---|---|
| CC(C)=CO.CN=S | 37 ± 1 | 33 ± 2 |
| C=C(C)C=O.CNS | 47 ± 1 | 13 ± 1 |
| CN1SC(O)C1(C)C | 63 ± 1 | 2 ± 1 |
| CNSC1OC1(C)C | 70 ± 1 | 9 ± 1 |
| CCC(C)(C=O)SN | 75 ± 2 | -18 ± 1 |
| C=CC.CNSC=O | 87 ± 1 | 11 ± 1 |

COC([O-])(COC(C)=O)COC(C)=O

| product | barrier (kcal/mol) | reaction energy (kcal/mol) |
|---|---|---|
| C=C([O-])OCC(O)(COC(C)=O)OC | 16 ± 1 | 10 ± 1 |
| COC(O)([CH-]OC(C)=O)COC(C)=O | 46 ± 1 | 32 ± 1 |